Lowest calculated barriers found (gas phase, electronic energies; products apart; from a machine-learned potential, ±0.6 kcal/mol)

From C=N[C@H]1NCC[C@H]1C
* C=CCCN/C=N\C, Ea = 53.7 kcal/mol, ΔE 10.3 kcal/mol
* C=N.CC1C=NCC1, Ea = 60.8 kcal/mol, ΔE 14.9 kcal/mol
* C/C=C/CN/C=N\C, Ea = 61.2 kcal/mol, ΔE 12.3 kcal/mol
* C/N=C/C(C)CC=N, Ea = 62.0 kcal/mol, ΔE 4.7 kcal/mol
* C=N/C=N\CCCC, Ea = 107.0 kcal/mol, ΔE 10.5 kcal/mol